Calculated barriers (gas phase, no zero-point energy; relative to separate molecules; closed-shell steps only)

reaction, barrier (kcal/mol)
C=C/C=C/OC.ClCC1CN1 -> C=CC[C@H](OC)N1C[C@H]1CCl | 53.9 ± 0.8
C=C/C=C/OC.ClCC1CN1 -> CO/C=C/[C@H](C)[C@H](Cl)[C@H]1CN1 | 55.1 ± 2.1
C=C/C=C/OC.ClCC1CN1 -> C/C=C\[C@H](OC)[C@]1(CCl)CN1 | 57.5 ± 0.8
C=C/C=C/OC.ClCC1CN1 -> COC/C=C\CC1(CCl)CN1 | 63.5 ± 0.8
C=C/C=C/OC.ClCC1CN1 -> C=C[C@H](COC)N1C[C@@H]1CCl | 63.7 ± 0.8
CC[SiH2]C1=COCC(=O)O1 -> CC[SiH2]C1[C]OCC(=O)O1 | 67.0 ± 0.7
CC[SiH2]C1=COCC(=O)O1 -> C=C.O=C1COCC(=[SiH2])O1 | 71.4 ± 0.7
CC[SiH2]C1=COCC(=O)O1 -> CC[SiH2]C1=COC=C(O)O1 | 74.4 ± 0.7
CC[SiH2]C1=COCC(=O)O1 -> CC[SiH2]/C(O)=C/OC=C=O | 84.7 ± 0.7